Calculated reaction energies (gas phase, electronic energies; products apart; closed-shell steps only; machine-learned potential, ±0.7 kcal/mol)

O=c1o[c:3](=[C:4]=O)o/[c:2]1=C\[CH3:1] → O=C1O[C@:3]2([CH:4]=O)O[C@:2]12C=[CH2:1] (rearrangement): broken C1–H5; formed C2–C3, C4–H5; ΔE 15.8 kcal/mol

C/[CH:1]=[c:2]1\o[c:3](=[C:4]=O)oc1=O → C[C@H:1]1[C@@:2]23O[C@@:3]2(OC3=O)[C:4]1=O (rearrangement): formed C1–C4, C2–C3; ΔE 42.5 kcal/mol

O=C=c1oc(=[O:2])/c(=C/[CH3:1])o1 → O=C=C1OC(C=[CH2:1])=C([OH:2])O1 ([1,5] hydrogen shift): broken C1–H3; formed O2–H3; ΔE 30.6 kcal/mol

C=[C:1]([OH:2])[C:3](C)(C#[C:4]C)[SiH2]C → C=[C:1]=[O:2].C[SiH2][C:3](C)=C=[CH:4]C (loss of ketene): broken C1–C3, O2–H5; formed C4–H5; ΔE 15.2 kcal/mol

CC#CC(C)([SiH2]C)C(=[CH2:1])[OH:2] → CC#CC(C)([SiH2]C)C([CH3:1])=[O:2] ([1,3] hydrogen shift): broken O2–H3; formed C1–H3; ΔE -12.9 kcal/mol

C=C(O)[C:1](C)([C:2]#[C:3]C)[SiH2:4]C → C=C(O)/[C:1](C)=[C:2]1/[C@@H:3](C)[Si@@H:4]1C (rearrangement): broken C1–Si4, Si4–H5; formed C2–Si4, C3–Si4, C3–H5; ΔE -0.2 kcal/mol

C[SiH2][C:3](C)(C#[C:4]C)[C:2](O)=[CH2:1] → C[SiH2][C:3](C)=C=[CH:4]C.O[C:2]#[CH:1] (fragmentation): broken C1–H5, C2–C3; formed C4–H5; ΔE 48.8 kcal/mol

C=[C:1]([OH:2])[C:3](C)(C#CC)[SiH2]C → C=[C:1]=[O:2].CC#C[CH:3](C)[SiH2]C (loss of ketene): broken C1–C3, O2–H4; formed C3–H4; ΔE 17.2 kcal/mol